Calculated reactions (electronic energies, gas phase)

[O-]CCCC(Cl)C(F)(F)F
  OCCC[C-](Cl)C(F)(F)F   Ea = 13 ± 3 kJ/mol
  OCC/C=C/C(F)(F)F.[Cl-]   Ea = 57 ± 3 kJ/mol
  FC(F)(F)C1CCCO1.[Cl-]   Ea = 173 ± 3 kJ/mol
  OC[CH-]CC(Cl)C(F)(F)F   Ea = 177 ± 3 kJ/mol
  ClC1CCCO1.F[C-](F)F   Ea = 225 ± 3 kJ/mol
  C1COC1.FC(F)(F)[CH-]Cl   Ea = 225 ± 3 kJ/mol

* * *

CCC(Cl)CCC[O-]
  C/C=C\CCCO.[Cl-]   Ea = 28 ± 2 kJ/mol
  C/C=C/CCCO.[Cl-]   Ea = 35 ± 2 kJ/mol
  CCC1CCCO1.[Cl-]   Ea = 37 ± 2 kJ/mol
  CCC(Cl)C[CH-]CO   Ea = 157 ± 2 kJ/mol
  C1CO1.C=CCC.[Cl-]   Ea = 175 ± 3 kJ/mol

* * *

CC(S)(N=O)PO
  CC([S-])([NH+]=O)PO   Ea = 115 ± 2 kJ/mol
  CC1([S-])[NH+](O)P1O   Ea = 117 ± 2 kJ/mol
  C/C(S)=N\OPO   Ea = 122 ± 2 kJ/mol
  CC(N=O)=[PH]=[OH+].[SH-]   Ea = 189 ± 9 kJ/mol
  C=C(S)PO.N=O   Ea = 205 ± 2 kJ/mol